Calculated reactions (electronic energies, gas phase; reactants and products apart; closed-shell steps only; machine-learned potential)

reactant: C[BH:1][CH2:2][C:3]1(C)C(=O)[S:4]1
product: C[BH:1][S:4]C(=O)[C:3](C)=[CH2:2]
bonds: broken B1-C2, C3-S4; formed B1-S4
barrier: 0.23 ± 0.02 eV
reaction energy: -1.02 ± 0.02 eV

reactant: CC1(C[BH:1]C)[S:2][C:3]1=O
product: CC1([CH:3]=O)C[B:1](C)[S:2]1
bonds: broken B1-H4, S2-C3; formed B1-S2, C3-H4
barrier: 0.52 ± 0.03 eV
reaction energy: -1.39 ± 0.02 eV

reactant: CBC[C:1]1(C)[S:2][C:3]1=O
product: CBC[C:1](C)=[S:2].[O+]#[C-:3]
bonds: broken C1-C3, S2-C3
barrier: 1.23 ± 0.03 eV
reaction energy: 0.02 ± 0.03 eV

reactant: CB[CH2:1][C:2]1(C)C(=[O:4])[S:3]1
product: CB/[CH:1]=[C:2](/C)C(=[S:3])[OH:4]
bonds: broken C1-H5, C2-S3; formed O4-H5
barrier: 1.68 ± 0.03 eV
reaction energy: -0.06 ± 0.02 eV

reactant: CBC[C:1]1([CH3:2])[S:3][C:4]1=O
product: CBC[C:1](=[S:3])[C:4](=O)[CH3:2]
bonds: broken C1-C2, S3-C4; formed C2-C4
barrier: 2.15 ± 0.03 eV
reaction energy: -0.18 ± 0.03 eV

* * *

reactant: CC[C@@:1](O[C@H](C)OC)([F:2])[SH:3]
product: CC[C:1](OC(C)OC)=[S:3].[FH:2]
bonds: broken C1-F2, S3-H4; formed F2-H4
barrier: 1.54 ± 0.03 eV
reaction energy: 0.12 ± 0.03 eV

reactant: CC[C@@:1](F)([SH:2])[O:3][C@H](C)OC
product: CC[C:1](F)=[S:2].COC(C)[OH:3]
bonds: broken C1-O3, S2-H4; formed O3-H4
barrier: 1.75 ± 0.03 eV
reaction energy: 0.55 ± 0.03 eV

reactant: CO[C@@H](C)O[C@:2](S)([CH2:1]C)[F:3]
product: COC(C)O/[C:2](S)=[CH:1]\C.[FH:3]
bonds: broken C1-H4, C2-F3; formed F3-H4
barrier: 2.19 ± 0.03 eV
reaction energy: 0.82 ± 0.03 eV

reactant: CC[C@@](F)(S)[O:1][C@@H:2](OC)[CH3:3]
product: CCC(F)(S)[OH:1].CO[CH:2]=[CH2:3]
bonds: broken O1-C2, C3-H4; formed O1-H4
barrier: 2.26 ± 0.03 eV
reaction energy: 0.82 ± 0.03 eV

reactant: CO[C@@H](C)O[C@@:2](F)([CH2:1]C)[SH:3]
product: COC(C)O/[C:2](F)=[CH:1]\C.[SH2:3]
bonds: broken C1-H4, C2-S3; formed S3-H4
barrier: 2.31 ± 0.03 eV
reaction energy: 1.02 ± 0.03 eV

reactant: CO[C@H](C)O[C@:2](F)([CH2:1]C)[SH:3]
product: COC(C)O[C:2](F)=[S:3].C[CH3:1]
bonds: broken C1-C2, S3-H4; formed C1-H4
barrier: 3.47 ± 0.03 eV
reaction energy: 0.49 ± 0.03 eV

* * *

reactant: CN[CH:1]1NC[S:2]1
product: CN/[CH:1]=[NH+]/C[S-:2]
bonds: broken C1-S2
barrier: 0.64 ± 0.02 eV
reaction energy: 0.53 ± 0.02 eV

* * *

reactant: c1cc[cH:2]c(C[O-:1])c1
product: c1cc[c-:2]c(C[OH:1])c1
bonds: broken C2-H3; formed O1-H3
barrier: 0.78 ± 0.01 eV
reaction energy: 0.65 ± 0.01 eV

reactant: c1ccc([CH2:1][O-:2])cc1
product: c1ccc([CH-:1][OH:2])cc1
bonds: broken C1-H3; formed O2-H3
barrier: 2.10 ± 0.02 eV
reaction energy: 0.55 ± 0.01 eV

reactant: c1cc[cH:3]c([CH2:1][O-:2])c1
product: C1=CC(=[CH2:1])[CH:3]([O-:2])C=C1
bonds: broken C1-O2; formed O2-C3
barrier: 2.74 ± 0.02 eV
reaction energy: 1.25 ± 0.01 eV

reactant: c1cc[cH:3][c:2](C[O-:1])c1
product: C1=C\C=[C-:2]\C[O:1]\[CH:3]=C/1
bonds: broken C2-C3; formed O1-C3
barrier: 4.46 ± 0.01 eV
reaction energy: 3.93 ± 0.01 eV

reactant: c1c[cH:3]ccc1[CH2:1][O-:2]
product: C1=C[CH:3]([O-:2])C=CC1=[CH2:1]
bonds: broken C1-O2; formed O2-C3
barrier: 4.66 ± 0.10 eV
reaction energy: 1.06 ± 0.02 eV

* * *

reactant: CS[CH:1]1N=C=C[C:2]1(C)C
product: CS/[CH:1]=N\[C]C=[C:2](C)C
bonds: broken C1-C2
barrier: 0.75 ± 0.09 eV
reaction energy: -1.00 ± 0.09 eV

reactant: CS[CH:1]1N=C=[CH:2]C1(C)C
product: CS[C:1]1=N[C][CH2:2]C1(C)C
bonds: broken C1-H3; formed C2-H3
barrier: 2.21 ± 0.09 eV
reaction energy: -0.55 ± 0.09 eV

* * *

reactant: CO[C:1](N)([OH:2])[O:3]C#[C:4]S
product: CO[C:1](N)=[O:2].S[CH:4]=C=[O:3]
bonds: broken C1-O3, O2-H5; formed C4-H5
barrier: 0.23 ± 0.03 eV
reaction energy: -1.70 ± 0.03 eV

reactant: CO[C:1](N)([OH:2])[O:3]C#CS
product: CO[C:1](N)=[O:2].SC#C[OH:3]
bonds: broken C1-O3, O2-H4; formed O3-H4
barrier: 0.49 ± 0.03 eV
reaction energy: -0.35 ± 0.03 eV

reactant: C[O:1][C:2](N)(OC#CS)[OH:3]
product: C[OH:1].N[C:2](OC#CS)=[O:3]
bonds: broken O1-C2, O3-H4; formed O1-H4
barrier: 1.78 ± 0.03 eV
reaction energy: 0.06 ± 0.03 eV

* * *

reactant: C/C=C/[C:1](CCC)=N\[O:2][CH2:3][CH3:4]
product: C/C=C/[CH:1](CCC)N=[O:2].[CH2:3]=[CH2:4]
bonds: broken O2-C3, C4-H5; formed C1-H5
barrier: 2.88 ± 0.03 eV
reaction energy: 1.75 ± 0.03 eV

reactant: CCCC(/C=[CH:1]/C)=N/[O:2][CH2:3]C
product: CCC/C(=C/[CH:1](C)[CH2:3]C)N=[O:2]
bonds: broken O2-C3; formed C1-C3
barrier: 2.90 ± 0.03 eV
reaction energy: 0.39 ± 0.03 eV

reactant: CCO/N=C(C[CH2:3]C)\[CH:2]=[CH:1]\C
product: CCON=C1C[C@H:3](C)[C@@H:1](C)[CH2:2]1
bonds: broken C3-H4; formed C1-C3, C2-H4
barrier: 4.31 ± 0.03 eV
reaction energy: -0.68 ± 0.03 eV

* * *

reactant: N#C[C@@]1(N)CC(F)=C[C@:1]1([F:2])[SH:3]
product: N#CC1(N)CC(F)=C[C:1]1=[S:3].[FH:2]
bonds: broken C1-F2, S3-H4; formed F2-H4
barrier: 1.76 ± 0.03 eV
reaction energy: 0.08 ± 0.03 eV

reactant: N#C[C@@]1(N)[CH2:1]C(F)=C[C@@:2]1(S)[F:3]
product: N#CC1(N)[CH:1]=C(F)C=[C:2]1S.[FH:3]
bonds: broken C1-H4, C2-F3; formed F3-H4
barrier: 2.27 ± 0.03 eV
reaction energy: 0.50 ± 0.03 eV

reactant: N#C[C@@]1(N)[CH2:1]C(F)=C[C@:2]1(F)[SH:3]
product: N#CC1(N)[CH:1]=C(F)C=[C:2]1F.[SH2:3]
bonds: broken C1-H4, C2-S3; formed S3-H4
barrier: 2.33 ± 0.03 eV
reaction energy: 1.12 ± 0.03 eV

reactant: N#C[C@:1]1([NH2:2])[C@@](F)(S)C=C(F)[CH2:3]1
product: N#C[C:1]1=[CH:3]C(F)=CC1(F)S.[NH3:2]
bonds: broken C1-N2, C3-H4; formed N2-H4
barrier: 2.64 ± 0.03 eV
reaction energy: 0.67 ± 0.03 eV

reactant: N#C[C@@]1(N)C[C:1](F)=[CH:2][C@]1(F)[SH:3]
product: N#C[C@@]1(N)C[C@@H:1](F)[C@H:2]2[C@]1(F)[S:3]2
bonds: broken S3-H4; formed C1-H4, C2-S3
barrier: 2.95 ± 0.03 eV
reaction energy: -0.07 ± 0.03 eV

* * *

reactant: C=C=C(CC)[C:1](C)([NH2:2])[F:3]
product: C=C=C(CC)[C:1](C)=[NH:2].[FH:3]
bonds: broken C1-F3, N2-H4; formed F3-H4
barrier: 1.75 ± 0.03 eV
reaction energy: 0.51 ± 0.03 eV

reactant: C=C=C(CC)[C:1](N)([CH3:2])[F:3]
product: C=C=C(CC)[C:1](N)=[CH2:2].[FH:3]
bonds: broken C1-F3, C2-H4; formed F3-H4
barrier: 1.92 ± 0.03 eV
reaction energy: 0.68 ± 0.03 eV

reactant: CCC(=C=[CH2:1])[C:2](C)(N)[F:3]
product: CC/C(C#[CH:1])=[C:2](\C)N.[FH:3]
bonds: broken C1-H4, C2-F3; formed F3-H4
barrier: 2.04 ± 0.03 eV
reaction energy: 0.59 ± 0.03 eV

reactant: CC[C:2](=C=[CH2:1])[C:3](C)(F)[NH2:4]
product: CC[C:2]#C[CH3:1].C[C:3](F)=[NH:4]
bonds: broken C2-C3, N4-H5; formed C1-H5
barrier: 2.32 ± 0.03 eV
reaction energy: 0.63 ± 0.03 eV

reactant: CC(N)(F)[C:2](=C=[CH2:1])[CH2:3][CH3:4]
product: CC(N)(F)[C:2]#C[CH3:1].[CH2:3]=[CH2:4]
bonds: broken C2-C3, C4-H5; formed C1-H5
barrier: 2.79 ± 0.03 eV
reaction energy: 1.21 ± 0.03 eV

* * *

reactant: CCC(=O)[S:1][CH:2](B(C)C)[CH3:3]
product: CB(C)[CH:2]=[CH2:3].CCC(=O)[SH:1]
bonds: broken S1-C2, C3-H4; formed S1-H4
barrier: 2.57 ± 0.03 eV
reaction energy: 1.11 ± 0.03 eV

reactant: CB(C)C(C)[S:3][C:2](=O)[CH2:1]C
product: CB(C)C(C)[SH:3].C[CH:1]=[C:2]=O
bonds: broken C1-H4, C2-S3; formed S3-H4
barrier: 2.81 ± 0.03 eV
reaction energy: 1.49 ± 0.03 eV

reactant: CC[C:1](=O)[S:2]C(C)[B:3](C)[CH3:4]
product: CC[C:1](=O)[CH2:4][B-:3]1(C)C(C)[SH+:2]1
bonds: broken C1-S2, C4-H5; formed C1-C4, S2-B3, S2-H5
barrier: 3.11 ± 0.03 eV
reaction energy: 0.06 ± 0.03 eV

* * *

reactant: CCC(Br)[CH:3]=[NH:4].FC[CH:2]1NC1=[CH2:1]
product: CC[C@@H](Br)[C@@H:3]([CH2:1]C1=[C:2](CF)N1)[NH2:4]
bonds: broken C2-H5; formed C1-C3, H5-N4
barrier: 2.20 ± 0.04 eV
reaction energy: 0.22 ± 0.04 eV

* * *

reactant: COC(CBr)[OH:3].OC1C[C:1]2=[CH:2]ON12
product: CO[C@@H](CBr)[O:3][C@@H:2]1ON2[C@@H](O)C[C@H:1]21
bonds: broken O3-H4; formed C1-H4, C2-O3
barrier: 1.38 ± 0.04 eV
reaction energy: -2.05 ± 0.04 eV